Lowest calculated barriers found (electronic energies, gas phase; reactants and products apart; closed-shell steps only)

{
 "reactant": "C[C@H]1C[C@H](C)N(N)C1",
 "reactions_kj_mol": [
  {
   "product": "CC(C)CC(C)N=N",
   "reaction_energy": 23,
   "barrier": 462,
   "error": 2
  }
 ]
}
{
 "reactant": "CCO[C@H](C)O[C@@H]1C[C@H]1C",
 "reactions_kj_mol": [
  {
   "product": "C/C=C(\\C)OC(C)OCC",
   "reaction_energy": -43,
   "barrier": 289,
   "error": 2
  },
  {
   "product": "C=CCCOC(C)OCC",
   "reaction_energy": -11,
   "barrier": 289,
   "error": 2
  }
 ]
}
{
 "reactant": "C=N[C@H](ON)C1=C[C@H](C)O1",
 "reactions_kj_mol": [
  {
   "product": "C=NC(ON)C(=O)/C=C/C",
   "reaction_energy": -107,
   "barrier": 103,
   "error": 3,
   "type": "ring opening"
  },
  {
   "product": "C#N.CC1C/C(=C\\ON)O1",
   "reaction_energy": 6,
   "barrier": 195,
   "error": 3,
   "type": "loss of hydrogen cyanide"
  },
  {
   "product": "C=NC(=O)C1=CC(C)O1.N",
   "reaction_energy": -164,
   "barrier": 246,
   "error": 3,
   "type": "loss of ammonia"
  },
  {
   "product": "C#CC(N=C)ON.CC=O",
   "reaction_energy": 84,
   "barrier": 311,
   "error": 3,
   "type": "retro-[2+2] cycloaddition"
  },
  {
   "product": "C=CCC(=O)C(N=C)ON",
   "reaction_energy": -91,
   "barrier": 318,
   "error": 3
  }
 ]
}
{
 "reactant": "O=C=NC1NCS1",
 "reactions_kj_mol": [
  {
   "product": "O=C1N=CNCS1",
   "reaction_energy": -71,
   "barrier": 129,
   "error": 2,
   "type": "[1,3] shift of a group"
  },
  {
   "product": "C=[NH+]C([S-])N=C=O",
   "reaction_energy": 79,
   "barrier": 130,
   "error": 2,
   "type": "ring opening"
  },
  {
   "product": "O=C=N/C=[NH+]\\C[S-]",
   "reaction_energy": 89,
   "barrier": 143,
   "error": 2,
   "type": "ring opening"
  },
  {
   "product": "O=C1N=CSCN1",
   "reaction_energy": -73,
   "barrier": 174,
   "error": 2,
   "type": "[1,3] shift of a group"
  }
 ]
}
{
 "reactant": "C[C@]1(CS)CCO[C@]1(O)F",
 "reactions_kj_mol": [
  {
   "product": "CC1(CS)CCOC1=O.F",
   "reaction_energy": -3,
   "barrier": 130,
   "error": 3,
   "type": "loss of hydrogen fluoride"
  },
  {
   "product": "CC(CS)(CCO)C(=O)F",
   "reaction_energy": 13,
   "barrier": 179,
   "error": 3
  },
  {
   "product": "CC(CS)(CCF)C(=O)O",
   "reaction_energy": -10,
   "barrier": 317,
   "error": 3
  },
  {
   "product": "C=CC(C)(CS)C(O)(O)F",
   "reaction_energy": 42,
   "barrier": 354,
   "error": 3
  },
  {
   "product": "CC(CS)CCOC(=O)F",
   "reaction_energy": -2,
   "barrier": 357,
   "error": 3
  }
 ]
}
{
 "reactant": "S=NC1OC[SiH2]1",
 "reactions_kj_mol": [
  {
   "product": "[S-][N+]1=COC[SiH2]1",
   "reaction_energy": -185,
   "barrier": 97,
   "error": 9,
   "type": "[1,2] shift of a group"
  },
  {
   "product": "S[N+]1=COC[SiH-]1",
   "reaction_energy": -98,
   "barrier": 147,
   "error": 9
  },
  {
   "product": "S/N=C1/OC[SiH2]1",
   "reaction_energy": -97,
   "barrier": 166,
   "error": 9,
   "type": "[1,3] hydrogen shift"
  }
 ]
}
{
 "reactant": "C=C=C(C)/C(=C\\C)CC",
 "reactions_kj_mol": [
  {
   "product": "C=C/C(C)=C(\\C=C)CC",
   "reaction_energy": -52,
   "barrier": 127,
   "error": 2,
   "type": "[1,5] hydrogen shift"
  },
  {
   "product": "C=C1C(C)=C(CC)C1C",
   "reaction_energy": -41,
   "barrier": 162,
   "error": 2,
   "type": "ring closure (ring of 4)"
  },
  {
   "product": "C=CC1(CC)C(C)=C1C",
   "reaction_energy": 65,
   "barrier": 214,
   "error": 2
  },
  {
   "product": "C=C1CC1=C(CC)CC",
   "reaction_energy": 59,
   "barrier": 316,
   "error": 9
  }
 ]
}
{
 "reactant": "CC1=CC=NC1.CCOC(O)S",
 "reactions_kj_mol": [
  {
   "product": "CCO[C@H](S)O[C@@]1(C)CC=NC1",
   "reaction_energy": -34,
   "barrier": 207,
   "error": 4,
   "type": "addition"
  },
  {
   "product": "CCO[C@H](S)O[C@@H]1C=NC[C@H]1C",
   "reaction_energy": -25,
   "barrier": 241,
   "error": 4,
   "type": "addition"
  }
 ]
}